Computed reactions and their energies (gas phase, no zero-point energy; products apart, ions in contact; machine-learned potential, ±2 kJ/mol)

Reactions of COC(N)(Br)CN

| product | reaction energy (kJ/mol) |
|---|---|
| COC(=[NH2+])CN.[Br-] | 13 |
| CBr.NCC(N)=O | -34 |
| CO.N=C(Br)CN | 77 |